Calculated reactions (gas phase, no zero-point energy)

C=CN1C(=S)C1C(=C)CC
1. CCC1=CC(=S)N=CCC1; barrier 59 ± 3 kJ/mol
2. C=C/N=C1\SC1C(=C)CC; barrier 86 ± 3 kJ/mol
3. C=C/N=C1\C=C(CC)CS1; barrier 123 ± 9 kJ/mol
4. CC[C@]12CC=NC(=S)[C@H]1C2; barrier 175 ± 3 kJ/mol
5. C=C(CC)C1N=CCC1=S; barrier 207 ± 9 kJ/mol
6. C=C(CC)C(=C=S)/N=C\C; barrier 212 ± 3 kJ/mol